Isomers by computed energy, kcal/mol (electronic energies, gas phase; best shapes found; machine-learned potential, ±0.6 kcal/mol)

C=C(C)C1=CCNCN1  0.0
C=CC(NC=N)C(=C)C  8.4
C=NCCC(=N)C(=C)C  11.6
C=N/C(=C\CN)C(=C)C  17.0